Loss of hydrogen fluoride, calculated (gas phase, electronic energies; products apart; closed-shell steps only; ±0.6 kcal/mol)

(barrier, reaction energy; kcal/mol)
- COCC(C)(F)C=O → C=C(C=O)COC.F: 62.7, 11.5
- C=NC(C)SC(C)(C)F → C=NC(C)SC(=C)C.F: 50.2, 16.3
- C[C@@H]1CO[C@H](F)N1 → CC1COC=N1.F: 32.9, 8.0
- NCCC=C=CCF → C=CC#CCCN.F: 65.8, 8.0
- FC1(Br)OCS1 → BrC1=[S+][CH-]O1.F: 60.2, 47.6
- CO[C@@]1(F)CON[C@@H](C)S1 → COC1=CONC(C)S1.F: 54.0, 20.1
- CC=C=CC(F)(F)F → CC#CC=C(F)F.F: 74.8, 24.9
- CC#C/C(N)=N/C(C)(F)Br → C=C(Br)/N=C(\N)C#CC.F: 63.3, 19.1
- FCC=C=CCC(F)(F)F → F.FCC=C=CC=C(F)F: 76.8, 28.4
- C=C(C)C(=C)F → C#CC(=C)C.F: 75.9, 28.3
- CC(C)CC(=O)C(C)(N)F → CC(=N)C(=O)CC(C)C.F: 45.4, 13.3
- CCC1=C(CSS)C1F → C/C=C1C=C/1CSS.F: 51.5, 25.4
- O=C(F)C(Cl)=C=CO → F.O=C=C(Cl)C#CO: 74.3, 40.7
- NNC(N)(F)CO → F.N/N=C(/N)CO: 51.8, 8.2
- C=C(S)NC(O)F → C=C(S)NC=O.F: 29.0, 0.3
- C=C(F)C(N)/N=C/CNN → C=C=C(N)/N=C/CNN.F: 82.0, 23.4
- C[C@@H]1NN(C)[C@@]1(O)F → CC1NN(C)C1=O.F: 23.6, -3.0
- CCC1=C(CSS)C1F → CCC1=CC/1=C\SS.F: 48.2, 19.6
- CC(C)(F)C1COCN1 → CC(C)=C1COCN1.F: 64.7, 14.9
- N[C@@H]1NCC(N)(N)[C@H]1F → F.N=C1CN[C@@H](N)[C@H]1N: 53.8, 9.3
- CS(=O)(=O)C=C=CCF → C=CC#CS(C)(=O)=O.F: 72.0, 15.7
- CC(=S)C(N)(F)Cl → C=C([S-])C(=[NH2+])Cl.F: 50.5, 27.8
- CC(F)=C=C(O)S → CC#CC(=O)S.F: 25.7, -5.7
- CC#CC=C=CCCF → C=CC=C=CC#CC.F: 61.9, 9.6
- CC=C=CCF → C=C=C=CC.F: 73.0, 18.6